Computed reactions, easiest found (electronic energies, gas phase; products apart; from a machine-learned potential)

Reactions of C[SiH]1C=NC1

| product | reaction energy (kJ/mol) | barrier (kJ/mol) |
|---|---|---|
| C=N/C=[SiH]\C | 86 ± 1 | 150 ± 2 |
| C#N.C=[SiH]C | 97 ± 1 | 193 ± 9 |
| [C-]#[N+]C[SiH2]C | -5 ± 2 | 277 ± 2 |
| C=[Si]1C=NC1.[H][H] | 231 ± 1 | 372 ± 2 |